Isomers, calculated energies in kJ/mol (gas phase, no zero-point energy; best shapes found; from a machine-learned potential, ±3 kJ/mol)

OC/N=C/[SiH3]  0
C=NC(O)[SiH3]  7
OCNC=[SiH2]  75

Cc1oc(C)c(F)c1N  0
C=C/C(N)=C(/F)C(C)=O  20
CC(=O)C1(F)C(C)=C1N  119
C=C=C(N)/C(F)=C(/C)O  146